[1,2] shift of a group: 5 computed examples (gas phase, electronic energies; closed-shell steps only)

(barrier; eV)
CC1=CC(=O)C=CC1([O-])O → CC1(O)C=C([O-])C=CC1=O: 0.69 ± 0.02
CSC(C)(C)N=S → CS[N+]([S-])=C(C)C: 1.27 ± 0.09
C[C@@]1(N=S)C[C@@H](CS)O1 → CC1=[N+]([S-])CC(CS)O1: 1.50 ± 0.09
CCC1=C(Br)ON1 → CCC1(Br)[C]ON1: 2.10 ± 0.02
C=C(Cl)C(C)(C)OCSS → C=C(Cl)C(C)(C)OC[SH]=S: 2.13 ± 0.03